Loss of hydrogen fluoride: 6 computed examples (electronic energies, gas phase; products apart, ions in contact; closed-shell steps only; machine-learned potential, ±0.6 kcal/mol)

(reaction energy, barrier; kcal/mol)
- C/N=C(\Br)C(C)(O)F → C/N=C(\Br)C(C)=O.F: 10, 46
- NS(=O)(=O)CF → F.O=S1(=O)CN1: 37, 75
- CC[C@@]1(F)NC[C@@H]1CCO → CCC1=NCC1CCO.F: 15, 38
- C[C@@](O)(C=O)[C@@](O)(F)Br → CC(O)(C=O)C(=O)Br.F: 4, 46
- CC(=O)N(C#[NH+])CF → C=[N+](C#N)C(C)=O.F: 15, 52
- NS(=O)(=O)CC(F)(F)F → F.NS(=O)(=O)C=C(F)F: 32, 73